Lowest calculated barriers found (gas phase, no zero-point energy; products apart; machine-learned potential, ±0.3 kcal/mol)

Reactant: O=CC(=O)C(O)CO
Product: C=O.O=C/C(O)=C\O
Barrier: 36.8 kcal/mol
Reaction energy: +23.1 kcal/mol

Reactant: O=CC(=O)C(O)CO
Product: C=O.O=C/C(O)=C/O
Barrier: 37.7 kcal/mol
Reaction energy: +17.0 kcal/mol

Reactant: O=CC(=O)C(O)CO
Product: O=C1[C@H](O)CO[C@H]1O
Barrier: 41.5 kcal/mol
Reaction energy: -2.8 kcal/mol

Reactant: O=CC(=O)C(O)CO
Product: O=CC(O)(C=O)CO
Barrier: 44.5 kcal/mol
Reaction energy: -0.3 kcal/mol

Reactant: O=CC(=O)C(O)CO
Product: O=C1[C@H](O)O[C@H]1CO
Barrier: 55.2 kcal/mol
Reaction energy: +12.7 kcal/mol

Reactant: O=CC(=O)C(O)CO
Product: O=C=CO.O=CCO
Barrier: 56.7 kcal/mol
Reaction energy: +39.4 kcal/mol

Reactant: O=CC(=O)C(O)CO
Product: O[C]C(O)CO.[C-]#[O+]
Barrier: 65.5 kcal/mol
Reaction energy: +51.4 kcal/mol